Computed reactions, easiest found (gas phase, electronic energies; products apart; closed-shell steps only; machine-learned potential)

# C/C=C(\C(=O)Br)N(C)O
- Br.C/C=C1\C(=O)ON1C: activation energy 1.37 ± 0.03 eV, energy change 0.45 ± 0.03 eV
- Br.C=CC(=C=O)N(C)O: activation energy 2.15 ± 0.03 eV, energy change 1.42 ± 0.03 eV
- C=N/C(=C/C)C(=O)Br.O: activation energy 2.80 ± 0.03 eV, energy change -0.90 ± 0.03 eV

* * *

# C=C1CC[C@@H](N)[C@]1(O)Br
- Br.C=C1CCC(N)C1=O: activation energy 1.28 ± 0.03 eV, energy change 0.44 ± 0.03 eV
- C[C@@]1(Br)CC[C@@H](N)C1=O: activation energy 2.33 ± 0.03 eV, energy change -0.46 ± 0.03 eV
- C[C@]12CC[C@@H](N)[C@@]1(Br)O2: activation energy 2.56 ± 0.03 eV, energy change 0.35 ± 0.03 eV
- C=C1CC=CC1(O)Br.N: activation energy 3.16 ± 0.03 eV, energy change 0.80 ± 0.03 eV
- C[C@@]12CC[C@@H](N1)[C@]2(O)Br: activation energy 3.95 ± 0.03 eV, energy change 0.64 ± 0.03 eV

* * *

# CCC1(CCl)CN1
- [CH2-]/[NH+]=C(/CC)CCl: activation energy 2.00 ± 0.02 eV, energy change 0.87 ± 0.02 eV
- CC/C(CCl)=N/C: activation energy 2.90 ± 0.02 eV, energy change -0.32 ± 0.02 eV
- CCC1=NC1.CCl: activation energy 4.13 ± 0.02 eV, energy change 1.26 ± 0.02 eV
- CC.ClCC1=NC1: activation energy 4.76 ± 0.02 eV, energy change 1.42 ± 0.02 eV

* * *

# C[C@@H](F)[Si@@H](N)ON
- CC[Si](N)(F)ON: activation energy 1.84 ± 0.02 eV, energy change -2.66 ± 0.02 eV
- CC(F)O[SiH](N)N: activation energy 2.15 ± 0.09 eV, energy change -3.06 ± 0.02 eV
- C[C@@H](F)[Si@@H](N)NO: activation energy 2.54 ± 0.02 eV, energy change 0.60 ± 0.02 eV
- C[C@H]1NO[Si@@H]1N.F: activation energy 2.99 ± 0.02 eV, energy change 0.59 ± 0.02 eV
- C/C=[Si](\N)ON.F: activation energy 3.51 ± 0.02 eV, energy change 1.58 ± 0.02 eV